Easiest reactions found, calculated (gas phase, electronic energies; products apart; from a machine-learned potential)

Start: CC1NCCCS1
* C/C=N/CCCS, energy change 0.63 ± 0.02 eV; barrier 2.04 ± 0.02 eV
* C/C=N\CCCS, energy change 0.77 ± 0.02 eV; barrier 2.09 ± 0.02 eV
* C.C1=NCCCS1, energy change 0.60 ± 0.02 eV; barrier 3.81 ± 0.09 eV
* C=NC(C)SCC, energy change 0.79 ± 0.02 eV; barrier 4.62 ± 0.02 eV
* C[C@H]1CS[C@H](C)N1, energy change -0.02 ± 0.02 eV; barrier 5.18 ± 0.02 eV

Start: CC(=C=CO)C(C)(P)ON
* C[C@@]1(/C=C\O)P[C@]1(C)ON, energy change -0.80 ± 0.03 eV; barrier 1.60 ± 0.09 eV
* C/C(P)=C(C)\C=C\O.N=O, energy change 0.40 ± 0.03 eV; barrier 1.71 ± 0.03 eV
* C/C(=C/C=O)C(C)(P)ON, energy change -0.95 ± 0.03 eV; barrier 2.10 ± 0.03 eV
* CC(=P)C(C)=C=CO.NO, energy change 0.44 ± 0.03 eV; barrier 2.31 ± 0.03 eV
* CC#CCO.CC(=P)ON, energy change 0.81 ± 0.03 eV; barrier 2.40 ± 0.03 eV
* C[C@]1(/C=C\O)NO[C@]1(C)P, energy change -0.74 ± 0.03 eV; barrier 2.59 ± 0.03 eV
* C.CC(P)(C#CC=O)ON, energy change 0.70 ± 0.03 eV; barrier 3.62 ± 0.03 eV

Start: C=NN(C#CC=O)C(=O)CN
* C#N.NCC(=O)N=C=CC=O, energy change -1.06 ± 0.03 eV; barrier 1.50 ± 0.03 eV
* C#N.NC/C(O)=N/C#CC=O, energy change -0.39 ± 0.03 eV; barrier 2.34 ± 0.03 eV
* NCC(=O)N1C2=C=COCN21, energy change 2.50 ± 0.03 eV; barrier 2.93 ± 0.03 eV
* C=NN=C=CC=O.NC=C=O, energy change 1.20 ± 0.03 eV; barrier 3.11 ± 0.03 eV